Isomers, calculated energies in kJ/mol (gas phase, no zero-point energy; best shapes found; machine-learned potential)

isomer,energy
NC1(Cl)O[SiH2]CC1=O,0
N=C(Cl)C(=O)C[SiH2]O,10 ± 2
NC1(Cl)O[SiH2]C=C1O,23 ± 2
C=[SiH]OC(N)(Cl)C=O,190 ± 2

isomer,energy
CC[C@]1(C)C[SiH2]N[C@H](C)[C@H]1O,0
CC[C@H](C)C[SiH2]N[C@H](C)C=O,47 ± 3
C/C=N/[SiH2]CC(C)(CC)CO,61 ± 3

isomer,energy
C=C1CC(C)(C)CO1,0
CC1(C)COC12CC2,131 ± 1
CC(C)(CO)C1=CC1,195 ± 1

isomer,energy
CCNC(=O)C(C)(S)CP,0
CC/N=C(\OC)C(S)CP,130 ± 3
CCN/C(OC)=C(/S)CP,162 ± 3